Calculated reaction energies (gas phase, no zero-point energy; reactants and products apart; machine-learned potential, ±0.6 kcal/mol)

COC#COC(N)N
* COC=C=O.N=CN, reaction energy -18.2 kcal/mol

C=C(C#N)CCl.C=NC1NC1=C
* C=N[C@H]1N=C1CC[C@H](C#N)CCl, reaction energy -33.7 kcal/mol

NC(=S)N(N)CO
* C=O.N/N=C(\N)S, reaction energy 34.2 kcal/mol
* N=C(S)N(N)CO, reaction energy 18.1 kcal/mol
* C=O.NNC(N)=S, reaction energy 22.2 kcal/mol

NN/C=C(/N)S.O/C=C(\O)CCl
* N[NH2+]/C=C(/N)[S-].O=C(CO)CCl, reaction energy -0.4 kcal/mol
* NN[C@H](C(N)=S)[C@@H](O)[C@H](O)CCl, reaction energy -41.4 kcal/mol
* NN[C@H](C(N)=S)[C@@](O)(CO)CCl, reaction energy -37.3 kcal/mol
* N=C(S)[C@H](NN)[C@@](O)(CO)CCl, reaction energy -25.1 kcal/mol
* NN[C@H]([C@H](N)S)[C@H](O)/C(O)=C/Cl, reaction energy -17.6 kcal/mol
* NN/C=C(\S)NC(O)(CO)CCl, reaction energy -17.4 kcal/mol

N=C=C1CN2COC12
* C=NCC(=C=N)C=O, reaction energy -38.3 kcal/mol
* C=O.N=C=C1C=NC1, reaction energy 2.0 kcal/mol
* N#CC1=CN(CO)C1, reaction energy -38.7 kcal/mol
* C1=N[C@]12CN1CO[C@H]12, reaction energy 15.5 kcal/mol

O/C=C(/Br)C(Cl)=C=C=S
* O=C/C(Br)=C(/Cl)C=C=S, reaction energy -13.5 kcal/mol